Easiest reactions found, calculated (electronic energies, gas phase; relative to separate molecules; ±0.04 eV)

Reactant: C=NCC#CF.ON1C2=C1CC2
Product: C=NC=C=C(F)[C@@]12CC[C@@H]1N2O
Barrier: 0.17 eV
Reaction energy: -5.23 eV